Computed reactions, easiest found (gas phase, electronic energies; reactants and products apart; closed-shell steps only)

# C=C1OCC(OCF)N1C=S
* C=C(/N=C\S)O/C=C/OCF, Ea = 64.0 ± 0.8 kcal/mol, ΔE 29.5 ± 0.8 kcal/mol
* C#COCC(/N=C/S)OCF, Ea = 71.0 ± 0.8 kcal/mol, ΔE 47.7 ± 0.8 kcal/mol
* C=C(/N=C/SCF)OCC=O, Ea = 71.9 ± 0.8 kcal/mol, ΔE 15.3 ± 0.8 kcal/mol
* C=C1N=C(OCF)CO1.C=S, Ea = 77.3 ± 0.8 kcal/mol, ΔE 22.6 ± 0.8 kcal/mol
* C#CN(C=S)C(CO)OCF, Ea = 94.0 ± 0.8 kcal/mol, ΔE 35.2 ± 0.8 kcal/mol

# C=C(C)/C=C/Cl.CN(N)CCS
* CC(C)=C[C@@H](Cl)[C@@H](CS)N(C)N, Ea = 47.1 ± 2.2 kcal/mol, ΔE -22.6 ± 0.8 kcal/mol  (addition)
* CC(C)=CC(Cl)CN(N)CCS, Ea = 55.6 ± 2.2 kcal/mol, ΔE -23.1 ± 0.8 kcal/mol  (addition)
* C=C(C)CC(Cl)SCCN(C)N, Ea = 58.2 ± 2.2 kcal/mol, ΔE -18.6 ± 0.8 kcal/mol  (addition)
* C=C(C)[C@@H](CCl)[C@H](S)CN(C)N, Ea = 87.2 ± 0.8 kcal/mol, ΔE -18.8 ± 0.8 kcal/mol  (addition)

# CN(O)[C@@H]1CO[C@@H]1CCl
* C=N[C@@H]1CO[C@@H]1CCl.O, Ea = 61.2 ± 0.7 kcal/mol, ΔE -22.2 ± 0.6 kcal/mol  (loss of water)
* C/N=C1\COC1CCl.O, Ea = 62.0 ± 0.7 kcal/mol, ΔE -22.6 ± 0.6 kcal/mol  (loss of water)
* C=C1OCC1N(C)O.Cl, Ea = 64.2 ± 0.6 kcal/mol, ΔE 13.4 ± 0.6 kcal/mol  (loss of hydrogen chloride)
* CN(O)C(/C=C/Cl)CO, Ea = 64.3 ± 0.6 kcal/mol, ΔE -6.3 ± 0.6 kcal/mol
* C=O.CN(O)/C=C\CCl, Ea = 66.9 ± 0.7 kcal/mol, ΔE 11.4 ± 0.6 kcal/mol  (retro-[2+2] cycloaddition)

# CCC#CP(C)/C(C)=C\O
* CCC=C=P(C)=C(C)C=O, Ea = 44.0 ± 0.7 kcal/mol, ΔE 26.5 ± 0.7 kcal/mol  ([1,6] hydrogen shift)
* C.CC=C=C=P/C(C)=C\O, Ea = 88.9 ± 0.7 kcal/mol, ΔE 26.7 ± 0.7 kcal/mol  (loss of methane)

# C=CC(O)C#CCCC
* C=CC1(O)C=C1CCC, Ea = 65.9 ± 0.4 kcal/mol, ΔE 11.1 ± 0.4 kcal/mol
* C#C.CCCC=C=CO, Ea = 69.2 ± 0.4 kcal/mol, ΔE 39.1 ± 0.4 kcal/mol  (loss of acetylene)
* CCCC#C[C@@H]1C[C@@H]1O, Ea = 73.3 ± 2.0 kcal/mol, ΔE 3.9 ± 0.4 kcal/mol
* C=CC1O/C1=C/CCC, Ea = 77.4 ± 0.4 kcal/mol, ΔE 4.3 ± 0.4 kcal/mol
* C#CCCC.C=CC=O, Ea = 77.8 ± 0.4 kcal/mol, ΔE 12.0 ± 0.4 kcal/mol
* C=C=CC#CCCC.O, Ea = 79.1 ± 0.4 kcal/mol, ΔE 20.2 ± 0.4 kcal/mol  (loss of water)

# C=C([SiH2]C)C(O)=C=CSC
* C[SiH2]C1=C(O)/C(=C/SC)C1, Ea = 36.1 ± 0.7 kcal/mol, ΔE -7.2 ± 0.7 kcal/mol  (ring closure (ring of 4))
* C[SiH2]/C(C)=C(\O)C#CSC, Ea = 41.7 ± 0.7 kcal/mol, ΔE 0.6 ± 0.7 kcal/mol  ([1,5] hydrogen shift)
* C[SiH2]C1(C)C(=O)/C1=C/SC, Ea = 60.2 ± 0.8 kcal/mol, ΔE 6.6 ± 0.7 kcal/mol
* C#C[SiH2]C.CSCC#CO, Ea = 77.6 ± 0.7 kcal/mol, ΔE 48.3 ± 0.7 kcal/mol
* CSC=C=C(O)C1(C)C[SiH2]1, Ea = 78.9 ± 2.1 kcal/mol, ΔE 20.3 ± 0.7 kcal/mol

# OCC1=C(F)CO1
* C=C(F)C(=O)CO, Ea = 27.8 ± 0.5 kcal/mol, ΔE -36.1 ± 0.5 kcal/mol  (ring opening)
* F[C@@H]1CO[C@]12CO2, Ea = 65.1 ± 0.5 kcal/mol, ΔE -3.4 ± 0.5 kcal/mol
* OCC1=[O+][CH-]C1F, Ea = 68.2 ± 0.5 kcal/mol, ΔE 46.2 ± 2.1 kcal/mol  ([1,2] hydrogen shift)
* C=C1OCC1(O)F, Ea = 69.1 ± 0.5 kcal/mol, ΔE -21.4 ± 0.5 kcal/mol  ([1,3] shift of a group)
* OC=C=C(F)CO, Ea = 77.4 ± 0.6 kcal/mol, ΔE -7.1 ± 0.5 kcal/mol

# C=C(C=O)C(N)CON
* C[C@@]1(C=O)NOC[C@H]1N, Ea = 54.8 ± 0.7 kcal/mol, ΔE -14.2 ± 0.6 kcal/mol
* C[C@@]1(C=O)N[C@@H]1CON, Ea = 82.0 ± 0.6 kcal/mol, ΔE 9.0 ± 0.6 kcal/mol